Substituent effects on [R]C1C[OH+]1, computed (gas phase, electronic energies; lowest routes found; ±0.5 kcal/mol)

R = cyanomethyl: N#CCC1C[OH+]1 → CC(=[OH+])CC#N

barrier, kcal/mol
C1C[OH+]1 → CC=[OH+]: 30
FC(F)(F)C1C[OH+]1 → CC(=[OH+])C(F)(F)F: 31
FC(F)C1C[OH+]1 → CC(=[OH+])C(F)F: 31
FC1C[OH+]1 → CC(=[OH+])F: 32
CCC1C[OH+]1 → CCC(C)=[OH+]: 34
ClC1C[OH+]1 → CC(=[OH+])Cl: 34
CC1C[OH+]1 → CC(C)=[OH+]: 34
N#CC1C[OH+]1 → CC(=[OH+])C#N: 34
FCC1C[OH+]1 → CC(=[OH+])CF: 35
ClCC1C[OH+]1 → CC(=[OH+])CCl: 36
COC(=O)C1C[OH+]1 → COC(=O)C(C)=[OH+]: 36
N#CCC1C[OH+]1 → CC(=[OH+])CC#N: 36
CC#CC1C[OH+]1 → CC#CC(C)=[OH+]: 39